Calculated reactions, lowest barriers found (gas phase, no zero-point energy; products apart; closed-shell steps only; machine-learned potential, ±0.03 eV)

# CNC(C)(/C=C/O)NN

| product | reaction energy (eV) | barrier (eV) | kind |
|---|---|---|---|
| CC(/C=C/O)=N/N.CN | 0.16 | 2.35 | loss of methylamine |
| C.C/N=C(/C=C/O)NN | 0.42 | 3.66 | loss of methane |
| C#CC(C)(NC)NN.O | 1.21 | 3.66 | loss of water |